Calculated barriers (gas phase, electronic energies; relative to separate molecules; closed-shell steps only; machine-learned potential)

# CCP1C[C@@H]2CS[C@]2(ON)O1

| product | barrier (kcal/mol) |
|---|---|
| C=S.CCP1CC=C(ON)O1 | 39.8 ± 0.8 |
| C=CCP(CC)OC(=S)ON | 60.6 ± 0.8 |
| CCP1C[C@H](C=S)[C@@H](ON)O1 | 61.8 ± 0.8 |
| C/C=P/C[C@@H]1CS[C@@]1(O)ON | 67.7 ± 0.8 |

* * *

# CCC(O)(SC)SN

| product | barrier (kcal/mol) |
|---|---|
| CCC(=O)SN.CS | 45.0 ± 0.6 |
| C/C=C(/O)SC.[NH3+][S-] | 48.1 ± 0.6 |
| CCC(=O)SC.NS | 50.2 ± 0.6 |
| C/C=C(\SC)SN.O | 70.2 ± 0.6 |
| CCC(=S)SN.CO | 79.8 ± 0.7 |

* * *

# CN[C@@H](CO)[C@@H](C)SC

| product | barrier (kcal/mol) |
|---|---|
| CN.CS/C(C)=C\CO | 63.2 ± 0.6 |
| C=CC(CO)NC.CS | 76.8 ± 0.7 |
| C/N=C/CO.CCSC | 105.5 ± 0.6 |

* * *

# O=C1SCCC1=C=NO

| product | barrier (kcal/mol) |
|---|---|
| O=N/C=C1\CCSC1=O | 62.6 ± 0.6 |
| O=C=C(/C=N/O)CC=S | 75.2 ± 0.6 |

* * *

# C=C=C=C=NCBr

| product | barrier (kcal/mol) |
|---|---|
| C=C=C=C(Br)N=C | 39.8 ± 0.5 |

* * *

# CC1=C(P)C1C.CCC1N=CS1

| product | barrier (kcal/mol) |
|---|---|
| CCC1=N[C@@H](C2(P)[C@H](C)[C@H]2C)S1 | 34.0 ± 0.8 |

* * *

# NC1=C(O)OC1Cl

| product | barrier (kcal/mol) |
|---|---|
| N/C(=C\Cl)C(=O)O | 15.9 ± 0.5 |
| NC1=COC1(O)Cl | 44.6 ± 0.5 |
| Cl.NC1=COC1=O | 45.7 ± 0.5 |
| NC(=C=O)C(O)Cl | 56.4 ± 0.5 |

* * *

# NCN1C(F)N1C#CO

| product | barrier (kcal/mol) |
|---|---|
| N/C=N/C(F)N=C=CO | 13.5 ± 0.7 |
| N/C=N\C(F)N=C=CO | 13.8 ± 0.6 |
| N#C[C-](O)[NH2+]C/N=C\F | 24.2 ± 2.1 |
| N/C=N/C(F)NC#CO | 28.8 ± 2.1 |
| NCN1C(O)=C=NC1F | 36.3 ± 2.1 |